Calculated relative energies of isomers, eV (gas phase, no zero-point energy; best shapes found; ±0.02 eV)

| isomer | energy |
|---|---|
| CN1CNCC1(C#N)C=S | 0.00 |
| CN1CN(C)C(=C=S)C1=N | 0.25 |
| CNCN(C)C(=C=S)C#N | 0.80 |

---

| isomer | energy |
|---|---|
| CC(C)(C)c1cccc([O-])c1 | 0.00 |
| CC(C)(C)c1[c-]c(O)ccc1 | 1.52 |
| CC(C)(C)c1cc[c-]c(O)c1 | 1.65 |
| [CH2-]C(C)(C)c1cccc(O)c1 | 2.43 |

---

| isomer | energy |
|---|---|
| COC1=NC(=O)SC1 | 0.00 |
| COc1csc(O)n1 | 0.56 |
| CO/C(=C/S)N=C=O | 1.08 |
| CO/C(C=S)=N/C=O | 1.51 |
| COC1(C=S)N=C1O | 3.01 |

---

| isomer | energy |
|---|---|
| CO[C@@]1(C=O)S[C@@]1(C)CCl | 0.00 |
| CO[C@@]1(C=O)C[C@]1(S)CCl | 0.57 |
| COC(=C=O)C(C)(S)CCl | 0.69 |